Computed activation energies (gas phase, no zero-point energy; closed-shell steps only; machine-learned potential)

**C#C/C(N)=C(\CC)CCC**

| product | barrier (kcal/mol) |
|---|---|
| C#CC(=N)C(=C)CC.CC | 65.9 ± 2.1 |
| C#CC(N)C(=C)CC.C=C | 66.6 ± 0.7 |
| C=C(CCC)C(N)=C=CC | 78.9 ± 0.7 |


**CC[C@H](N)S[C@@]1(F)[BH2-][OH+]1**

| product | barrier (kcal/mol) |
|---|---|
| CCC=N.FC1(S)[BH2-][OH+]1 | 39.7 ± 0.6 |
| BC(=O)F.CCC(N)S | 41.5 ± 0.6 |


**NC1=C[C@H](N)CC(=O)[C@@H](O)C1**

| product | barrier (kcal/mol) |
|---|---|
| N[C@@]12C[C@@H](CC(=O)[C@@H](O)C1)N2 | 72.9 ± 2.1 |
| C=C(N)CC(O)C(=O)CC=N | 79.3 ± 0.8 |
| N[C@@H]1C[C@H](O)C(=O)C[C@H]2N[C@H]21 | 87.0 ± 0.8 |
| C/C(N)=C\C(N)CC(=O)C=O | 96.9 ± 0.8 |
| C[C@H](O)C(=O)C[C@@H](N)C=C=N | 110.2 ± 0.8 |


**B/C(C=C)=C(\C)CC**

| product | barrier (kcal/mol) |
|---|---|
| CC/C(C)=C1/BC1C | 31.8 ± 0.6 |
| BC(=C/C)/C(C)=C/C | 36.5 ± 0.6 |
| BC(=C/C)/C(C)=C\C | 38.1 ± 0.6 |
| BC1=CCC1(C)CC | 39.4 ± 0.6 |
| C=C[C@H]1B[C@]1(C)CC | 45.5 ± 0.6 |
| B/C(=C/CC)C(=C)C | 71.3 ± 0.6 |